[R]C1CO1 with chloride: calculated barriers against R (electronic energies, gas phase; relative to the pair in contact; lowest routes found; ±0.5 kcal/mol)

R = hydroxymethyl: OCC1CO1.[Cl-] → [O-]C(CO)CCl

| R | barrier (kcal/mol) | reaction energy (kcal/mol) |
|---|---|---|
| carboxymethyl | 17 | 11 |
| hydroxymethyl | 14 | 6 |
| cyano | 16 | 5 |
| methylsulfinyl | 16 | 2 |
| formyl | 17 | 9 |
| methylsulfonyl | 16 | -1 |
| dimethylphosphino | 18 | 10 |
| fluoro | 11 | -2 |
| hydroxy | 25 | 14 |
| amino | 23 | 16 |